Lowest calculated barriers found (gas phase, no zero-point energy; relative to separate molecules; products apart, ions in contact; closed-shell steps only)

Start: CC(C)(N)C(O)(S)OCO
* CC(C)(N)C(=S)OCO.O, barrier 31.0 ± 0.7 kcal/mol, ΔE = 7.4 ± 0.7 kcal/mol
* CC(C)(N)C(=O)OCO.S, barrier 31.3 ± 0.7 kcal/mol, ΔE = -2.3 ± 0.7 kcal/mol
* C=O.CC(C)(N)C(=O)S.O, barrier 38.0 ± 0.7 kcal/mol, ΔE = 18.7 ± 0.7 kcal/mol
* CC(C)(N)C(=O)S.OCO, barrier 45.9 ± 0.7 kcal/mol, ΔE = 4.7 ± 0.7 kcal/mol
* CC(C)(N)C(O)=S.OCO, barrier 46.5 ± 0.7 kcal/mol, ΔE = 7.1 ± 0.7 kcal/mol
* C=O.CC(C)(N)C(O)(O)S, barrier 53.4 ± 0.7 kcal/mol, ΔE = 15.3 ± 0.7 kcal/mol
* C=[OH+].CC(C)(N)C(=O)O.[SH-], barrier 79.4 ± 2.1 kcal/mol, ΔE = 62.8 ± 2.1 kcal/mol
* CC(C)N.O=C(S)OCO, barrier 88.9 ± 0.7 kcal/mol, ΔE = 1.1 ± 0.7 kcal/mol


Start: C=C[SiH2]CCC1CN1
* C=C[SiH2]CC/C=[NH+]/[CH2-], barrier 48.6 ± 0.6 kcal/mol, ΔE = 24.4 ± 0.6 kcal/mol
* C1C[C@@H]2CC[C@@H](N2)[SiH2]1, barrier 63.3 ± 2.1 kcal/mol, ΔE = -37.9 ± 0.6 kcal/mol
* C=C[SiH]1CCCCN1, barrier 65.7 ± 0.8 kcal/mol, ΔE = -50.0 ± 0.6 kcal/mol
* C=C[SiH2]CC/C=N/C, barrier 67.1 ± 0.6 kcal/mol, ΔE = -11.5 ± 0.6 kcal/mol
* C(C[SiH]1CC1)C1CN1, barrier 71.0 ± 2.1 kcal/mol, ΔE = 8.1 ± 0.6 kcal/mol
* C1=NC1.C=C[SiH2]CC, barrier 107.9 ± 0.6 kcal/mol, ΔE = 32.7 ± 0.6 kcal/mol


Start: CCC1C=C(CN)SS1
* CC/C=C\C(CN)=S=S, barrier 33.9 ± 0.7 kcal/mol, ΔE = 18.1 ± 0.7 kcal/mol
* CC[C@@H]1S[C@@H]1C(=S)CN, barrier 56.6 ± 2.1 kcal/mol, ΔE = 18.1 ± 0.6 kcal/mol
* CC/C(S)=C/C(=S)CN, barrier 65.7 ± 0.7 kcal/mol, ΔE = 11.4 ± 0.7 kcal/mol
* CCC(=S)/C=C(\S)CN, barrier 66.2 ± 0.6 kcal/mol, ΔE = 11.4 ± 0.7 kcal/mol
* C=C.NCC1C=CSS1, barrier 67.8 ± 0.7 kcal/mol, ΔE = 28.5 ± 0.6 kcal/mol
* CCC(=S)CC(=S)CN, barrier 69.5 ± 2.1 kcal/mol, ΔE = 16.1 ± 0.6 kcal/mol
* CCC(C=S)C(=S)CN, barrier 78.2 ± 2.1 kcal/mol, ΔE = 21.0 ± 0.7 kcal/mol
* C=N.CCC1C=CSS1, barrier 82.3 ± 0.6 kcal/mol, ΔE = 24.9 ± 0.6 kcal/mol


Start: CC1(NO)CCC1
* CC1([NH2+][O-])CCC1, barrier 47.4 ± 0.5 kcal/mol, ΔE = 18.8 ± 0.5 kcal/mol


Start: CCB1CO1.N=C(CN)CF
* CCB(O)CNCC(=N)CF, barrier 30.1 ± 0.8 kcal/mol, ΔE = -44.6 ± 0.8 kcal/mol
* CCB(OC)C(F)C(=N)CN, barrier 39.2 ± 0.8 kcal/mol, ΔE = -34.7 ± 0.8 kcal/mol
* CCB(F)OCCC(=N)CN, barrier 45.2 ± 1.0 kcal/mol, ΔE = -87.5 ± 0.8 kcal/mol
* C=[O+][B-](CC)(CN)C(=N)CF, barrier 48.0 ± 0.8 kcal/mol, ΔE = 10.6 ± 0.8 kcal/mol


Start: C[C@@H](N)[C@](C)(S)BO
* C[C@H](B(O)S)[C@@H](C)N, barrier 37.7 ± 0.6 kcal/mol, ΔE = -24.2 ± 0.6 kcal/mol
* BO.CC(=S)C(C)N, barrier 47.2 ± 0.6 kcal/mol, ΔE = 28.6 ± 0.6 kcal/mol
* C=CC(C)(S)BO.N, barrier 71.8 ± 0.6 kcal/mol, ΔE = 16.7 ± 0.6 kcal/mol
* C[C@H](S)[C@H](N)CBO, barrier 96.9 ± 0.6 kcal/mol, ΔE = 1.4 ± 0.6 kcal/mol


Start: C=C=N/C(=C\CN)OC(=C)C
* C=C(CC(C)=O)N=C=CCN, barrier 24.4 ± 0.8 kcal/mol, ΔE = -18.1 ± 0.8 kcal/mol


Start: CC(N)C(C)(C)C#N
* CC(C)=C=N.CC=N, barrier 55.3 ± 0.6 kcal/mol, ΔE = 46.0 ± 0.6 kcal/mol
* C=CN.CC(C)=C=N, barrier 65.4 ± 0.6 kcal/mol, ΔE = 49.0 ± 0.6 kcal/mol
* CC(C)=C=NC(C)N, barrier 77.2 ± 0.6 kcal/mol, ΔE = 27.6 ± 0.6 kcal/mol
* CC1NC(=N)C1(C)C, barrier 87.2 ± 0.6 kcal/mol, ΔE = 12.6 ± 0.6 kcal/mol
* CC1NN[C]C1(C)C, barrier 88.0 ± 0.6 kcal/mol, ΔE = 57.0 ± 0.6 kcal/mol
* C.CC(C)(C#N)C=N, barrier 88.9 ± 2.1 kcal/mol, ΔE = 18.0 ± 0.6 kcal/mol
* CC(C)C#N.CC=N, barrier 97.0 ± 0.6 kcal/mol, ΔE = 19.2 ± 0.6 kcal/mol


Start: CC#CO/N=C1\CC[SiH]1O
* CC(=C=O)/N=C1\CC[SiH]1O, barrier 15.0 ± 2.1 kcal/mol, ΔE = -57.1 ± 0.7 kcal/mol


Start: C/C(=C/C=O)C(=S)C=S
* C[C@@]12C=CO[C@@H](S1)C2=S, barrier 16.5 ± 0.6 kcal/mol, ΔE = -3.3 ± 0.7 kcal/mol
* C/C(C=C=O)=C(/S)C=S, barrier 21.6 ± 0.7 kcal/mol, ΔE = -5.7 ± 0.6 kcal/mol
* CC1=C(C=S)SC1C=O, barrier 25.9 ± 0.6 kcal/mol, ΔE = -3.0 ± 0.6 kcal/mol
* CC1(C=C=O)SCC1=S, barrier 36.9 ± 0.6 kcal/mol, ΔE = -2.3 ± 0.6 kcal/mol
* CC1=CC2O[S+]3[C-]1C3S2, barrier 39.0 ± 0.7 kcal/mol, ΔE = 33.9 ± 0.7 kcal/mol
* CC(=C=S)/C=C\OC=S, barrier 44.4 ± 0.6 kcal/mol, ΔE = 10.5 ± 0.6 kcal/mol
* CC1=CC(=O)S/C1=C/S, barrier 48.0 ± 0.6 kcal/mol, ΔE = -35.1 ± 0.6 kcal/mol


Start: NNC(O)(Cl)Cl
* Cl.NNC(=O)Cl, barrier 14.6 ± 0.4 kcal/mol, ΔE = -11.1 ± 0.4 kcal/mol
* NN=C(Cl)Cl.O, barrier 69.1 ± 0.4 kcal/mol, ΔE = 8.8 ± 0.4 kcal/mol
* NN.O=C(Cl)Cl, barrier 73.9 ± 0.4 kcal/mol, ΔE = 11.3 ± 0.4 kcal/mol


Start: CC(=O)[C@@](N)(S)[C@]1(C)CN1
* CC(=O)[C@@]([NH3+])([S-])[C@]1(C)CN1, barrier 27.6 ± 0.7 kcal/mol, ΔE = 8.9 ± 0.7 kcal/mol
* CC(=O)C(=N)C1(C)CN1.S, barrier 39.1 ± 0.7 kcal/mol, ΔE = 13.9 ± 0.7 kcal/mol
* C/C(O)=C(\N)S.CC1=NC1, barrier 55.0 ± 0.7 kcal/mol, ΔE = 36.0 ± 0.7 kcal/mol
* C[C@]1(O)N[C@]1(S)[C@]1(C)CN1, barrier 63.7 ± 0.7 kcal/mol, ΔE = 19.1 ± 0.7 kcal/mol
* C=C(CN)C(N)(S)C(C)=O, barrier 69.3 ± 0.7 kcal/mol, ΔE = -3.7 ± 0.7 kcal/mol
* C[C@@]1(O)N2C[C@@]2(C)[C@]1(N)S, barrier 72.4 ± 2.1 kcal/mol, ΔE = 13.8 ± 0.7 kcal/mol